Isomers, calculated energies in eV (gas phase, no zero-point energy; best shapes found; machine-learned potential)

isomer,energy
CN(C=N)SC(=N)O,0.00
CN1CNNC(=O)S1,0.73 ± 0.03
C=NCNNC(O)=S,0.81 ± 0.03
CN1CNN=C(O)S1,0.97 ± 0.03
CN(S)CNN=C=O,1.48 ± 0.03

---

isomer,energy
C=CC1=C(C)C1C=O,0.00
C=C1/C(=C\C)C1C=O,0.11 ± 0.01
C/C=C1C(C)=C/1C=O,0.44 ± 0.01
CC1=CC/1=C\CC=O,0.50 ± 0.01
C=C[C@]12C(=C)[C@H]1[C@H]2O,0.73 ± 0.02

---

isomer,energy
CC1=NNC[C@](C)(F)[C@@H]1C,0.00
C/C(N=N)=C(\C)C(C)(C)F,0.91 ± 0.03
C=C=NNCC(C)(F)CC,1.60 ± 0.03

---

isomer,energy
N=C(Br)C(N)CN,0.00
NC/C(N)=C(\N)Br,0.05 ± 0.02
NC[C@H]1N[C@]1(N)Br,0.82 ± 0.02

---

isomer,energy
O=C(/C=C(\[O-])CCF)C[SiH3],0.00
O=C/C(C[SiH3])=C(/[O-])CCF,0.02 ± 0.03
C=C(/C=C(\[O-])CCF)O[SiH3],0.26 ± 0.03
O=C(CCF)C/C([O-])=C/[SiH3],0.43 ± 0.03
O=C(C[SiH3])C/C([O-])=C/CF,0.59 ± 0.03
O=C(C[SiH3])CC(=O)C[CH-]F,2.43 ± 0.03

---

isomer,energy
CC(F)(CF)C(N)=O,0.00
CC(F)(CN)C(=O)F,0.29 ± 0.02
C[C@]1(F)CN[C@]1(O)F,0.99 ± 0.02

---

isomer,energy
O=C(Cl)NC1CC=CO1,0.00
O=C(Cl)NC1C=CCO1,0.11 ± 0.03
O=CCC/C=N\C(=O)Cl,0.40 ± 0.03
ClC1=N[C@H]2C[C@H](CO2)O1,0.58 ± 0.03
O/C(Cl)=N\C1CC=CO1,0.75 ± 0.03
O=C[C@H]1CC=N[C@H](Cl)O1,0.80 ± 0.03
O/C(Cl)=N\C1C=CCO1,0.81 ± 0.03
C=CCO/C=N\C(=O)Cl,0.97 ± 0.03

---

isomer,energy
C/C=C1\N=C(C)CC1(C)N,0.00
C=C1CC(C)(N)C(CC)=N1,0.12 ± 0.03
C=CC1=N[C@H](C)C[C@]1(C)N,0.23 ± 0.03
CC[C@]12N=C(C)C[C@@]1(C)N2,0.47 ± 0.03
C/C=C(\N=C(C)C)C(C)=N,0.57 ± 0.03
C/C=C1\N[C@]2(C)C[C@@]1(C)N2,1.03 ± 0.03

---

isomer,energy
C#CC[C@H]1C(=O)NC(=O)[C@@H]1CN,0.00
C#CC[C@H]1C(O)=NC(=O)[C@@H]1CN,0.72 ± 0.04
C#CCCC(CN)C(=O)N=C=O,0.89 ± 0.04
C#CCC(=C=O)C(CN)C(N)=O,1.48 ± 0.04

---

isomer,energy
NC(=S)[SiH2]OC1=NCNC1,0.00
C=NCC(=N)O[SiH2]C(N)=S,0.37 ± 0.03
N=C(S)[SiH2]OC1=NCNC1,0.66 ± 0.03
C=NC/N=C/O[SiH2]C(N)=S,0.83 ± 0.03
C=NC(C=N)O[SiH2]C(N)=S,1.02 ± 0.03
N/C(S)=[SiH]\OC1=NCNC1,1.71 ± 0.03